[1,2] shift of a group, calculated reaction energy and barrier (gas phase, no zero-point energy; closed-shell steps only)

reaction energy, barrier in eV
C/C(N)=C(/PN)P(C)CF | C=P(C)(F)/C(PN)=C(\C)N | -0.60 ± 0.03 | 2.56 ± 0.03
C[C@](S)(N=S)[C@@]1(O)CCO1 | C/C(S)=[N+](\[S-])C1(O)CCO1 | -0.38 ± 0.09 | 1.20 ± 0.09
O=C(F)C1CSCS1 | [CH2-][S+]1SCC1C(=O)F | +2.01 ± 0.02 | 3.06 ± 0.09
C#CCC(=S)Br | C#CC[C]SBr | +1.03 ± 0.02 | 1.94 ± 0.02
NC1=C2OC[C@H]2[C@@]1(N)F | N[C][C@]12OC[C@H]1[C@@]2(N)F | +0.16 ± 0.03 | 1.05 ± 0.03
CSB(C)C1OC=C1C | CS[B-]1(C)C=C(C)C=[O+]1 | -1.43 ± 0.03 | 1.14 ± 0.03